[1,2] shift of a group: 6 computed examples (gas phase, no zero-point energy; closed-shell steps only; ±0.03 eV)

reaction energy in eV
N[S+]([BH2-]C(=O)N=C=O)C1=C(Br)C1>>O=C=NC(=O)[BH2-][NH2+]SC1=C(Br)C1  -0.48
CS[C@@]1(Br)CN[C@H](F)S1>>C[S+](Br)[C-]1CNC(F)S1  +0.86
C=C1NCOC1C(=S)Cl>>C=C1NCOC1[C]SCl  +1.18
N#C/C(=C\O)CBr>>[C-]#[N+]/C(=C\O)CBr  +1.00
NOC1=C[SiH2]CC(O)=C1O>>[O-][NH2+]C1=C[SiH2]CC(O)=C1O  +0.88
CN[C@@H](N)[C@]1(C)OC[C@]1(N)F>>CN[C@@H](N)[C@@]1(C)[NH2+][C-](F)CO1  +1.76